Hydrogen transfer between molecules, calculated barrier and reaction energy (gas phase, no zero-point energy; relative to separate molecules; products in contact; closed-shell steps only)

barrier, reaction energy in kJ/mol
CC(=N)CO.NNSC(=O)S | CC(=[NH2+])CO.NNSC(=O)[S-] | 13 ± 3 | 7 ± 3
O=[N+]([O-])O.Sc1ccccc1 | O=[N+](O)O.[S-]c1ccccc1 | 183 ± 9 | 162 ± 9
CC1NN1N1ON1O.[NH-]/C=C\C=C1/C2O[S+]12 | CC1[N-]N1N1ON1O.N=CC/C=C1\C2O[S+]12 | 205 ± 10 | 185 ± 10
CS.O=[N+]([O-])c1ccccc1 | C=[SH+].[O-]N(O)c1ccccc1 | 213 ± 9 | 205 ± 9